Lowest calculated barriers found (gas phase, electronic energies; relative to separate molecules; products apart, ions in contact)

From C=CC[C@]1(CC)N[C@H]1N

| product | barrier (kcal/mol) | reaction energy (kcal/mol) | kind |
|---|---|---|---|
| C=CC.CCC1=NC1N | 52 ± 1 | 25 ± 1 | loss of propene |
| C=CCC(N)(C=N)CC | 58 ± 1 | -13 ± 1 |  |
| C=CCC1(CC)C=N1.N | 62 ± 1 | 26 ± 1 | loss of ammonia |
| C=CC/C(=C\C)C(N)N | 89 ± 1 | -8 ± 1 |  |
| CC[C@@]12CCCN1[C@H]2N | 90 ± 1 | -15 ± 1 |  |
| C[C@@H]1CC[C@@]2(C1)N[C@H]2N | 94 ± 1 | -17 ± 1 |  |

From C=CC(S)NC.CC#CN

| product | barrier (kcal/mol) | reaction energy (kcal/mol) | kind |
|---|---|---|---|
| CN[C@H](S)[C@@H](C)C(C)=C=N | 26 ± 1 | -37 ± 1 | addition |
| C=C[C@H](S)N(C)[C@H](C)[C]N | 53 ± 2 | -2 ± 1 | addition |

From CC(=O)N(CO)CF

| product | barrier (kcal/mol) | reaction energy (kcal/mol) | kind |
|---|---|---|---|
| C/C(O)=N\CF.C=O | 32 ± 1 | 32 ± 1 | loss of formaldehyde |
| C/C(O)=N/CF.C=O | 57 ± 1 | 31 ± 1 | loss of formaldehyde |
| C=O.CC(=O)NCF | 59 ± 1 | 19 ± 1 | loss of formaldehyde |
| CC1(O)OCN1CF | 69 ± 1 | 25 ± 1 |  |
| C=C(O)N(CO)CF | 73 ± 1 | 24 ± 1 | [1,3] hydrogen shift |
| C=C=O.OCNCF | 80 ± 1 | 38 ± 1 | loss of ketene |
| CC=O.O/C=N/CF | 84 ± 1 | 27 ± 1 | loss of acetaldehyde |

From C=C(O)CC(=O)C(=C)S

| product | barrier (kcal/mol) | reaction energy (kcal/mol) | kind |
|---|---|---|---|
| C=C1SC(C)(O)CC1=O | 39 ± 1 | -19 ± 1 |  |
| CC1(O)CC(=O)C(=S)C1 | 39 ± 1 | -14 ± 1 |  |
| O=C1CC(O)CCC1=S | 56 ± 1 | -13 ± 1 |  |
| C=C1CC(=O)C(C)(S)O1 | 60 ± 1 | -8 ± 1 |  |
| C=C(S)C(=O)CC(C)=O | 64 ± 1 | -11 ± 1 | [1,3] hydrogen shift |
| C=C(O)CC(=O)C(C)=S | 65 ± 1 | -1 ± 1 | [1,3] hydrogen shift |

From C=NC1C(=O)CCC1(C)C

| product | barrier (kcal/mol) | reaction energy (kcal/mol) | kind |
|---|---|---|---|
| CC1(C)CC=C2OCNC21 | 53 ± 1 | 9 ± 1 |  |
| CC1(C)CCC2OCN=C21 | 55 ± 1 | 1 ± 1 |  |
| C=C(C)CCC(=O)/C=N/C | 56 ± 1 | 15 ± 1 |  |
| C=C(C)CCC(=O)/C=N\C | 57 ± 1 | 22 ± 1 |  |
| C=N/C=C(/O)CCC(=C)C | 65 ± 1 | 25 ± 1 |  |
| C=NC1C(O)=CCC1(C)C | 78 ± 1 | 11 ± 1 | [1,3] hydrogen shift |
| C=N[C@H]1[C@@H](C=O)CC1(C)C | 81 ± 1 | 24 ± 1 |  |

From [NH2+]=C1C=CC2(C=C1)CC2CO

| product | barrier (kcal/mol) | reaction energy (kcal/mol) | kind |
|---|---|---|---|
| Nc1ccc(CCC=[OH+])cc1 | 32 ± 1 | 4 ± 1 |  |
| C=C1CC12C=CC(=[NH2+])C=C2.O | 71 ± 1 | 20 ± 1 | loss of water |
| N=C1C=C[C@]2([CH+]C1)C[C@H]2CO | 87 ± 1 | 52 ± 1 | [1,3] hydrogen shift |
| C=CC1(CO)C=CC(=[NH2+])C=C1 | 89 ± 1 | 9 ± 1 |  |
| CC(=[OH+])Cc1ccc(N)cc1 | 122 ± 1 | -10 ± 1 |  |

From CC(O)(O)N1CC1(O)F

| product | barrier (kcal/mol) | reaction energy (kcal/mol) | kind |
|---|---|---|---|
| C/C(O)=N/CC(=O)F.O | 27 ± 1 | -19 ± 1 | loss of water |
| C/C(O)=N\CC(=O)F.O | 32 ± 1 | -23 ± 1 | loss of water |
| CC(=O)O.OC1(F)CN1 | 36 ± 1 | -1 ± 1 | loss of acetic acid |
| CC(O)(O)NCC(=O)F | 43 ± 1 | -32 ± 1 |  |
| CC(O)(O)N1CC1=O.F | 43 ± 1 | 13 ± 1 | loss of hydrogen fluoride |
| CN(C(=O)F)C(C)(O)O | 50 ± 1 | -39 ± 1 |  |

From C=C(N)C#CCC#CC

| product | barrier (kcal/mol) | reaction energy (kcal/mol) | kind |
|---|---|---|---|
| C=C=C1C/C1=C\C(=C)N | 55 ± 1 | 10 ± 1 |  |
| C=C1[C-]=C(CC#CC)[NH2+]1 | 61 ± 1 | 58 ± 1 | ring closure (ring of 4) |